Computed reactant, transition state and product (gas phase, electronic energies; ±2 kJ/mol)

CSC(C#N)CC(N)=O → CSC(C#N)CC(=N)O ([1,3] hydrogen shift)

17
reactant, positions in Å
C 0.435 0.711 1.285
C 0.446 -0.529 0.385
C 1.564 -0.555 -0.562
N 2.424 -0.681 -1.324
C 0.248 1.995 0.494
N -0.969 2.591 0.625
O 1.141 2.455 -0.184
S -1.137 -0.656 -0.501
C -0.895 -2.257 -1.287
H -0.350 0.578 2.029
H 1.394 0.782 1.794
H 0.547 -1.411 1.019
H -1.167 3.358 0.008
H -1.743 2.093 1.024
H -0.001 -2.239 -1.909
H -0.827 -3.049 -0.545
H -1.764 -2.427 -1.917

17
transition state, 194 kJ/mol above the reactant
C 0.197 0.606 1.334
C 0.358 -0.591 0.393
C 1.529 -0.494 -0.482
N 2.452 -0.530 -1.177
C -0.072 1.893 0.623
N -0.981 2.793 0.869
O 0.633 2.308 -0.366
S -1.167 -0.810 -0.569
C -0.711 -2.286 -1.492
H -0.612 0.392 2.029
H 1.118 0.732 1.904
H 0.499 -1.481 1.008
H -0.281 3.245 -0.157
H -1.696 2.719 1.576
H 0.154 -2.091 -2.121
H -0.511 -3.118 -0.820
H -1.565 -2.531 -2.118

17
product, 45 kJ/mol relative to the reactant
C 0.260 0.666 1.351
C 0.358 -0.527 0.389
C 1.484 -0.445 -0.543
N 2.367 -0.475 -1.290
C -0.152 1.947 0.683
N -1.216 2.614 0.850
O 0.787 2.371 -0.182
S -1.210 -0.707 -0.513
C -0.845 -2.231 -1.399
H -0.467 0.416 2.119
H 1.232 0.813 1.822
H 0.510 -1.427 0.987
H 0.439 3.170 -0.596
H -1.827 2.165 1.521
H 0.019 -2.094 -2.047
H -0.676 -3.054 -0.708
H -1.718 -2.447 -2.008

Bond lengths, start to saddle to product (Å; atoms in order): N6–H13 1.00, 1.32, 2.27; O7–H13 2.49, 1.33, 0.97


NCO[N+](=O)[O-] → C=N.O=[N+]([O-])O

10
reactant, positions in Å
C -0.144 -0.664 0.605
O 0.532 0.633 0.762
N 1.037 1.138 -0.433
O 1.536 2.221 -0.319
O 0.924 0.456 -1.426
N -1.406 -0.625 -0.017
H -0.233 -0.961 1.645
H 0.529 -1.325 0.071
H -2.062 -0.026 0.459
H -1.352 -0.383 -0.993

10
transition state, 102 kJ/mol above the reactant
C -1.327 0.027 0.343
O 0.813 0.675 1.018
N 1.592 0.646 0.015
O 2.768 0.925 0.127
O 1.115 0.318 -1.132
N -0.948 -0.951 -0.391
H -1.894 -0.145 1.245
H -1.163 1.027 -0.017
H -1.053 -1.900 -0.069
H -0.156 -0.660 -1.028

10
product, 32 kJ/mol relative to the reactant
C -1.623 -0.245 0.797
O 1.101 1.296 0.448
N 1.834 0.849 -0.417
O 2.915 1.252 -0.747
O 1.387 -0.241 -1.100
N -1.038 -0.905 -0.119
H -2.604 -0.509 1.183
H -1.115 0.618 1.211
H -1.591 -1.695 -0.440
H 0.484 -0.455 -0.703

Bond lengths, start to saddle to product (Å; atoms in order): C1–O2 1.47, 2.34, 3.15; N6–H10 1.01, 1.06, 1.69; O5–H10 2.46, 1.61, 1.01